Computed reactions and their energies (gas phase, electronic energies; products apart, ions in contact; closed-shell steps only)

**C=C=C1C=NC(O)C1**
1. C=C=C(C=N)CC=O; energy change +32 ± 2 kJ/mol
2. C=CC(=C)/C=N\C=O; energy change -13 ± 2 kJ/mol
3. C=CC1=CN=C(O)C1; energy change -104 ± 2 kJ/mol  ([1,5] hydrogen shift)
4. C=C=C1C=CN=C1.O; energy change +50 ± 2 kJ/mol  (loss of water)
5. C=C(O)C1=CN=CC1; energy change -67 ± 2 kJ/mol  ([1,5] shift of a group)
**NCC1C=CCP1**
1. C1=CPCC1.C=N; energy change +101 ± 2 kJ/mol
2. C=C1C=CCP1.N; energy change +45 ± 2 kJ/mol  (loss of ammonia)
3. C1C[C@H]2NC[C@H]2P1; energy change +33 ± 2 kJ/mol
**O=C([O-])Cc1ccncc1**
1. C=C1C=C[N-]C=C1.O=C=O; energy change +88 ± 3 kJ/mol  (dissociation)
2. [O-]/C(O)=C\c1ccncc1; energy change +19 ± 3 kJ/mol  ([1,3] hydrogen shift)
3. [O-]/C(O)=C/c1ccncc1; energy change +27 ± 3 kJ/mol  ([1,3] hydrogen shift)
4. O=C(O)Cc1c[c-]ncc1; energy change +230 ± 3 kJ/mol  (hydrogen shift)
5. C=C1N=CC=C1CC(=O)[O-]; energy change +104 ± 3 kJ/mol
6. O=C(O)C/[C-]=C1\C=CN=C1; energy change +217 ± 3 kJ/mol
**CCC(C)(C)C1CO1**
1. CCC(C)(C)CC=O; energy change -88 ± 1 kJ/mol
2. CCC(C)(C)C(C)=O; energy change -117 ± 1 kJ/mol
3. C/C=C(/C)CC.C=O; energy change +35 ± 1 kJ/mol  (loss of formaldehyde)
**CCC(C)(C)CO**
1. CCC(C)(C)C=O.[H][H]; energy change +97 ± 1 kJ/mol  (loss of hydrogen)
2. C=O.CCC(C)C; energy change +83 ± 1 kJ/mol  (loss of formaldehyde)
3. C.C=C(CC)CO; energy change +87 ± 1 kJ/mol  (loss of methane)
4. CCC(C)(O)CC; energy change -15 ± 1 kJ/mol
5. CC1(C)CCC1.O; energy change +62 ± 1 kJ/mol  (loss of water)
6. C.CC1(C)CC1O; energy change +109 ± 1 kJ/mol  (loss of methane)
7. C=C(C)CC.CO; energy change +105 ± 1 kJ/mol  (loss of methanol)
8. CC.CC(C)=CO; energy change +76 ± 1 kJ/mol  (loss of ethane)
**O=C1CCN1C#CF**
1. C=C.O=C=NC#CF; energy change +71 ± 2 kJ/mol  (retro-[2+2] cycloaddition)
2. O=C=CCN=C=CF; energy change -31 ± 2 kJ/mol
3. O=C=CCNC#CF; energy change +67 ± 2 kJ/mol
4. OC1=CCN1C#CF; energy change +135 ± 2 kJ/mol  ([1,3] hydrogen shift)